Lowest calculated barriers found (gas phase, no zero-point energy; reactants and products apart; closed-shell steps only; machine-learned potential, ±0.8 kcal/mol)

{"reactant": "CNC(Br)PC.CSCC(=O)P", "reactions_kcal_mol": [{"product": "CN[C@@H](O[C@@H](P)CSC)P(C)Br", "reaction_energy": -17.9, "barrier": 33.5}, {"product": "CNC(Br)P(C)C(=O)CSC.P", "reaction_energy": -4.4, "barrier": 56.1}, {"product": "CPC(Br)N(C)P.CSC[C]O", "reaction_energy": 51.8, "barrier": 58.6}]}


{"reactant": "C[BH2-]O[P+](OC)(OC)OCC#N", "reactions_kcal_mol": [{"product": "CBO[PH](OC)(OC)OCC#N", "reaction_energy": 0.2, "barrier": 11.9, "type": "[1,3] hydrogen shift"}, {"product": "COP12(OC)O[BH2-][N+]1=C(C)CO2", "reaction_energy": -20.8, "barrier": 67.1}]}


{"reactant": "FC1(Br)CCS1.NN(CO)CF", "reactions_kcal_mol": [{"product": "N[N+](CO)(CF)CCC(F)([S-])Br", "reaction_energy": 8.9, "barrier": 54.1}]}